Substituent effects on [R]C=CC#N with furan ([4+2] cycloaddition), computed (gas phase, electronic energies; relative to separate molecules; lowest routes found; from a machine-learned potential, ±0.8 kcal/mol)

R = dimethylphosphino: CP(C)/C=C\C#N.c1ccoc1 → CP(C)[C@@H]1C=C=N[C@H]2C=CO[C@H]21

barrier, reaction energy (kcal/mol)
- hydroxymethyl  38.0  27.4
- formyl  38.7  27.6
- cyclobutyl  40.3  29.8
- dimethylphosphino  40.4  29.3
- methyl  41.2  30.3
- methylthio  43.3  31.9
- amino  50.0  37.6